[1,3] hydrogen shift, calculated (electronic energies, gas phase; closed-shell steps only)

barrier in kJ/mol
C=C=C(N)C(=C(N)N)C(C)Br | C=C=C(N)/C(=C(/[NH-])[NH3+])C(C)Br | 215 ± 3
CC/N=N/C | C=NNCC | 276 ± 1
COC(Cl)NN(C)C | CO[C-](Cl)N[NH+](C)C | 258 ± 2
C/C=C1/NC=NCO1 | CCC1=NC=NCO1 | 243 ± 2
CC(=N)SCO | C=C(N)SCO | 286 ± 2
N#CC(N)(F)Cc1ccc(N)cc1 | N#CC(N)(F)CC1=CCC(=N)C=C1 | 353 ± 4
CC1(C)[SiH2]C1/C=C/S | CC1(C)[SiH2]C1CC=S | 243 ± 2
C#CC(N)(C#N)CS(C)=O | C#CC(N)(C#N)[CH-][S+](C)O | 200 ± 3
CCSC(=S)NC | CCS/C(S)=N\C | 161 ± 2
C/N=N/COc1ccccc1 | CN/N=C/Oc1ccccc1 | 267 ± 3
COCSC(=O)C(C)=O | C=C(O)C(=O)SCOC | 311 ± 3
CC1C(=O)C=C(O)N1C | CC1C(O)=C=C(O)N1C | 310 ± 3
C=C[C@@H]1C[C@@]1(F)OC(=O)S | C=C[C@@H]1C[C@@]1(F)OC(O)=S | 155 ± 3
CS(=O)(=O)C(N)(C#N)Cc1ccc(Cl)cc1 | C=S(=O)(O)C(N)(C#N)Cc1ccc(Cl)cc1 | 264 ± 5
CS[C@@]1(ON)C[C@@H](P)C(=O)O1 | CSC1(ON)CC(P)=C(O)O1 | 326 ± 3